Computed activation energies (electronic energies, gas phase; relative to separate molecules; closed-shell steps only)

C[C@H](N)[CH2:1][O:2][C@:3](C)(C#[N:4])CF → CC(N)[CH:1]=[O:2].C[C:3](=C=[NH:4])CF (fragmentation): broken C1-H5, O2-C3; formed N4-H5; barrier 249 ± 3 kJ/mol

C[C@H](N)C[O:1][C@:2](C)(C#N)[CH2:3]F → C/[C:2](C#N)=[CH:3]/F.CC(N)C[OH:1] (fragmentation): broken O1-C2, C3-H4; formed O1-H4; barrier 318 ± 3 kJ/mol

C[C@@](C#N)(CF)OC[C@H:2]([CH3:1])[NH2:3] → CC(C#N)(CF)OC[CH:2]=[CH2:1].[NH3:3] (loss of ammonia): broken C1-H4, C2-N3; formed N3-H4; barrier 325 ± 3 kJ/mol

C[C@@](C#[N:2])(CF)OC[C@H:1](C)N → C[C@]1(CF)[C][NH:2][C@@:1](C)(N)CO1 (rearrangement): broken C1-H3; formed C1-N2, N2-H3; barrier 365 ± 9 kJ/mol

C[C@@](C#N)(CF)O[CH2:3][C@H:1](C)[NH2:2] → CC(C#N)(CF)O[CH3:3].C[CH:1]=[NH:2] (fragmentation): broken C1-C3, N2-H4; formed C3-H4; barrier 447 ± 3 kJ/mol

CC(C)[CH2:1][N:2]=[N+:3]=[N-] → CC(C)[CH:1]=[NH:2].N#[N:3] (loss of nitrogen): broken C1-H4, N2-N3; formed N2-H4; barrier 174 ± 9 kJ/mol

C[CH:3](C)C[N:1]=[N+:2]=[N-] → C[C:3]1(C)C[NH:1]1.N#[N:2] (loss of nitrogen): broken N1-N2, C3-H4; formed N1-C3, N1-H4; barrier 183 ± 9 kJ/mol

C[CH:4](C)[CH2:1][N:2]=[N+]=[N-:3] → C[C:4](C)=[CH2:1].[N+](=[N-:2])=[NH:3] (fragmentation): broken C1-N2, C4-H5; formed N3-H5; barrier 192 ± 2 kJ/mol

C[CH:4](C)[CH2:1][N:2]=[N+:3]=[N-] → C[CH:4](C)[N:2]=[CH2:1].N#[N:3] (loss of nitrogen): broken C1-C4, N2-N3; formed N2-C4; barrier 192 ± 9 kJ/mol

CC(C)[CH2:1]N=[N+]=[N-:2] → CC(C)/[CH:1]=N/N=[NH:2] ([1,4] hydrogen shift): broken C1-H3; formed N2-H3; barrier 245 ± 2 kJ/mol

CC(C)[CH2:1]N=[N+]=[N-:2] → CC(C)/[CH:1]=N\N=[NH:2] ([1,4] hydrogen shift): broken C1-H3; formed N2-H3; barrier 258 ± 2 kJ/mol

C=C(C)N(/C(F)=[CH:2]/C)[OH:1] → C=C(C)/[N+](=C(\F)[CH2:2]C)[O-:1] ([1,4] hydrogen shift): broken O1-H3; formed C2-H3; barrier 128 ± 3 kJ/mol

[N-]=[N+:3]=[N:2][CH2:1][N+](=O)[O-] → N#[N:3].O=[N+]([O-])[CH:1]=[NH:2] (loss of nitrogen): broken C1-H4, N2-N3; formed N2-H4; barrier 157 ± 9 kJ/mol

O=[N+:3]([O-])[CH2:1]N=[N+]=[N-:2] → O=[N+:3]([O-])/[N:2]=N\N=[CH2:1] ([1,4] shift of a group): broken C1-N3; formed N2-N3; barrier 217 ± 9 kJ/mol

[N-]=[N+]=N[CH2:1][N+:2](=O)[O-:3] → [N-]=[N+]=N[CH2:1][O:3][N:2]=O ([1,2] shift of a group): broken C1-N2; formed C1-O3; barrier 232 ± 2 kJ/mol

[N-]=[N+]=N[CH2:1][N+]([O-])=[O:2] → N#[N+]/N=[CH:1]/N([O-])[OH:2] ([1,3] hydrogen shift): broken C1-H3; formed O2-H3; barrier 274 ± 2 kJ/mol

[O-][N+]([CH2:1][N:2]=[N+]=[N-:3])=[O:4] → [O-][N+](=[CH2:1])[O:4][N:3]=[N+]=[N-:2] ([3,3] sigmatropic shift): broken C1-N2; formed N3-O4; barrier 291 ± 2 kJ/mol

COC[CH2:1][N:2]=[N+:3]=[N-] → COC[CH:1]=[NH:2].N#[N:3] (loss of nitrogen): broken C1-H4, N2-N3; formed N2-H4; barrier 177 ± 9 kJ/mol

CO[CH2:4][CH2:1][N:2]=[N+:3]=[N-] → CO[CH2:4][N:2]=[CH2:1].N#[N:3] (loss of nitrogen): broken C1-C4, N2-N3; formed N2-C4; barrier 195 ± 9 kJ/mol

CO[CH2:4][CH2:1][N:2]=[N+]=[N-:3] → CO[CH:4]=[CH2:1].[N+](=[N-:2])=[NH:3] (fragmentation): broken C1-N2, C4-H5; formed N3-H5; barrier 197 ± 2 kJ/mol

COC[CH2:1]N=[N+]=[N-:2] → COC/[CH:1]=N\N=[NH:2] ([1,4] hydrogen shift): broken C1-H3; formed N2-H3; barrier 271 ± 2 kJ/mol

CC([NH:1]CS)=[O:2].[CH:3]#[N:4] → C/C(=[N:1]/CS)[O:2][CH:3]=[NH:4] (addition): broken N1-H5; formed O2-C3, H5-N4; barrier 214 ± 2 kJ/mol

CC(=O)NC[SH:1].[CH:2]#[N:3] → CC(=O)NC[S:1][CH:2]=[NH:3] (addition): broken S1-H4; formed S1-C2, H4-N3; barrier 228 ± 2 kJ/mol

CC(=O)[NH:1]CS.[CH:2]#[N:3] → CC(=O)[N:1](CS)[CH:2]=[NH:3] (addition): broken N1-H4; formed N1-C2, H4-N3; barrier 270 ± 2 kJ/mol

C[N:1]=[N+:2]=[N-].[SiH4:3] → C[N:1]([NH+:2]=[N-])[SiH3:3] (addition): broken Si3-H4; formed N1-Si3, N2-H4; barrier 157 ± 2 kJ/mol

C[N:1]=[N+:2]=[N-].[SiH4:3] → C[NH:1][SiH3:3].N#[N:2] (exchange): broken N1-N2, Si3-H4; formed N1-Si3, N1-H4; barrier 166 ± 2 kJ/mol

F[CH:2](C[SH:1])[F:3] → F[CH:2]1C[S:1]1.[FH:3] (loss of hydrogen fluoride): broken S1-H4, C2-F3; formed S1-C2, F3-H4; barrier 271 ± 2 kJ/mol

F[CH:2]([CH2:1]S)[F:3] → F/[CH:2]=[CH:1]/S.[FH:3] (loss of hydrogen fluoride): broken C1-H4, C2-F3; formed F3-H4; barrier 288 ± 1 kJ/mol

F[CH:2]([CH2:1]S)[F:3] → F/[CH:2]=[CH:1]\S.[FH:3] (loss of hydrogen fluoride): broken C1-H4, C2-F3; formed F3-H4; barrier 293 ± 2 kJ/mol

F[CH:3]([CH2:1][SH:2])[F:4] → F[CH:3]([CH2:1][F:4])[SH:2] (rearrangement): broken C1-S2, C3-F4; formed C1-F4, S2-C3; barrier 320 ± 2 kJ/mol

F[CH:3]([CH2:1][SH:2])[F:4] → F[CH:3]=[CH2:1].[SH:2][F:4] (fragmentation): broken C1-S2, C3-F4; formed S2-F4; barrier 387 ± 2 kJ/mol

F[CH:3](F)[CH2:1][SH:2] → F[C:3](F)([CH3:1])[SH:2] (rearrangement): broken C1-S2, C3-H4; formed C1-H4, S2-C3; barrier 437 ± 2 kJ/mol

C[C@@H]1[NH:1][C@H:2]1[F:3] → CC1[N:1]=[CH:2]1.[FH:3] (loss of hydrogen fluoride): broken N1-H4, C2-F3; formed F3-H4; barrier 248 ± 2 kJ/mol

C[C@@H:1]1[NH:2][C@H:3]1[F:4] → C[CH:1]([CH:3]=[NH:2])[F:4] (rearrangement): broken C1-N2, C3-F4; formed C1-F4; barrier 250 ± 2 kJ/mol

C[C@@H:1]1[NH:2][C@H:3]1F → C[CH2:1]/[N:2]=[CH:3]/F (rearrangement): broken C1-C3, N2-H4; formed C1-H4; barrier 251 ± 1 kJ/mol

F[C@H]1[C@H:2]([CH3:1])[NH:3]1 → FC([CH:2]=[CH2:1])[NH2:3] (rearrangement): broken C1-H4, C2-N3; formed N3-H4; barrier 288 ± 1 kJ/mol

C[C@@H:1]1N[C@H:2]1[F:3] → C[C:1]1=[CH:2]N1.[FH:3] (loss of hydrogen fluoride): broken C1-H4, C2-F3; formed F3-H4; barrier 319 ± 2 kJ/mol

F[C@H:4]1[C@H:2]([CH3:1])[NH:3]1 → F[CH:4]=[NH:3].[CH2:1]=[CH2:2] (loss of ethylene): broken C1-H5, C2-N3, C2-C4; formed C2-H5; barrier 333 ± 2 kJ/mol

CC[SiH](COC)/[N:2]=C/[CH3:1] → CC[SiH](COC)[NH:2]C=[CH2:1] ([1,3] hydrogen shift): broken C1-H3; formed N2-H3; barrier 286 ± 3 kJ/mol

C/C=N/[SiH:1](CC)[CH2:2][O:3]C → C/C=N/[Si:1](CC)([CH3:2])[O:3]C (rearrangement): broken Si1-H4, C2-O3; formed Si1-O3, C2-H4; barrier 343 ± 3 kJ/mol

Cl[C@H]1OCO[C@:2]1([CH3:1])[Cl:3] → ClC1OCO[C:2]1=[CH2:1].[ClH:3] (loss of hydrogen chloride): broken C1-H4, C2-Cl3; formed Cl3-H4; barrier 174 ± 2 kJ/mol

C[C@:1]1([Cl:2])OCO[C@@H:3]1Cl → C[C:1]1=[C:3](Cl)OCO1.[ClH:2] (loss of hydrogen chloride): broken C1-Cl2, C3-H4; formed Cl2-H4; barrier 194 ± 2 kJ/mol

C[C@@:1]1([Cl:2])[C@@H](Cl)O[CH2:4][O:3]1 → C[C:1](C(Cl)O[CH2:4][Cl:2])=[O:3] (rearrangement): broken C1-Cl2, O3-C4; formed Cl2-C4; barrier 265 ± 2 kJ/mol

C[C@]1(Cl)O[CH2:1][O:2][C@@H:3]1[Cl:4] → CC(Cl)(O[CH2:1][Cl:4])[CH:3]=[O:2] (rearrangement): broken C1-O2, C3-Cl4; formed C1-Cl4; barrier 267 ± 2 kJ/mol

Cl[C@H]1OC[O:3][C@@:2]1(Cl)[CH3:1] → ClC(OC[OH:3])[C:2](Cl)=[CH2:1] (rearrangement): broken C1-H4, C2-O3; formed O3-H4; barrier 326 ± 2 kJ/mol

C[C@@:1]1(Cl)[C@@H](Cl)[O:4][CH2:3][O:2]1 → C[C@@:1]1(Cl)[C@@H](Cl)[O:4]1.[O:2]=[CH2:3] (loss of formaldehyde): broken C1-O2, C3-O4; formed C1-O4; barrier 355 ± 2 kJ/mol

FC(F)(F)CN=[N+]=[N-:1].[CH3:2][BH2:3] → FC(F)(F)C/N=N/[N:1]([CH3:2])[BH2:3] (two become one): broken C2-B3; formed N1-C2, N1-B3; barrier 70 ± 3 kJ/mol

FC(F)(F)CN=[N+:1]=[N-:2].[CH3:3][BH2:4] → FC(F)(F)C/N=[N+:1](/[N:2]=[BH2-:4])[CH3:3] (two become one): broken C3-B4; formed N1-C3, N2-B4; barrier 210 ± 3 kJ/mol